Computed reactions, easiest found (gas phase, no zero-point energy; reactants and products apart; closed-shell steps only)

reactant: CC/C(C)=C/CO
product: C=CC(=C)CC.O
barrier: 270 ± 1 kJ/mol
reaction energy: 36 ± 1 kJ/mol

reactant: CC/C(C)=C/CO
product: CC[C@@H](C)[C@@H]1CO1
barrier: 310 ± 1 kJ/mol
reaction energy: 44 ± 1 kJ/mol

reactant: CC/C(C)=C/CO
product: C=C/C(C)=C/C.O
barrier: 335 ± 1 kJ/mol
reaction energy: 28 ± 1 kJ/mol

reactant: CC/C(C)=C/CO
product: C=C=C(C)CC.O
barrier: 335 ± 1 kJ/mol
reaction energy: 87 ± 1 kJ/mol

reactant: CCNC(=C=O)N(C)C
product: C=C.CN(C)C(=N)C=O
barrier: 200 ± 3 kJ/mol
reaction energy: 1 ± 3 kJ/mol

reactant: CCNC(=C=O)N(C)C
product: CC[N-]C(=C=O)[NH+](C)C
barrier: 227 ± 3 kJ/mol
reaction energy: 161 ± 3 kJ/mol

reactant: CCNC(=C=O)N(C)C
product: CC=N.CN(C)C#CO
barrier: 256 ± 3 kJ/mol
reaction energy: 168 ± 3 kJ/mol

reactant: C=C=NC1C=C1.CCBS
product: CCBS/C(C)=N\C1C=C1
barrier: 79 ± 3 kJ/mol
reaction energy: -130 ± 3 kJ/mol

reactant: C/C=C(\C)CSN(C)O
product: C=NSC/C(C)=C/C.O
barrier: 203 ± 3 kJ/mol
reaction energy: -94 ± 3 kJ/mol

reactant: C/C=C(\C)CSN(C)O
product: CCC1(C)CSN(C)O1
barrier: 209 ± 3 kJ/mol
reaction energy: -40 ± 3 kJ/mol

reactant: C/C=C(\C)CSN(C)O
product: C/C=C(\C)CS.CN=O
barrier: 240 ± 3 kJ/mol
reaction energy: 73 ± 3 kJ/mol